Loss of methanethiol: 11 computed examples (gas phase, electronic energies; products apart; closed-shell steps only)

(barrier, reaction energy; kcal/mol)
C=C(CF)C(NC)SC | C=C(/C=N/C)CF.CS | 44.9 ± 0.6 | 12.1 ± 0.6
CSC(C)=C=C(C)O | C=C(O)C#CC.CS | 60.0 ± 0.6 | 25.1 ± 0.6
CSC(C)=C=C(C)O | CC#CC(C)=O.CS | 42.5 ± 0.6 | 15.0 ± 0.6
CSN(C)CF | C=NCF.CS | 66.5 ± 2.0 | 13.4 ± 0.4
C=C(/C=C/C(C)S)SC | C#C/C=C/C(C)S.CS | 88.9 ± 0.6 | 37.6 ± 0.6
CSC(C)(N)C(O)=C(C)C | C=C(N)C(O)=C(C)C.CS | 47.8 ± 0.8 | 18.5 ± 0.7
CSCCC(C)(C)C(O)=S | C=CC(C)(C)C(O)=S.CS | 76.8 ± 0.7 | 24.6 ± 0.7
CC/C(O)=C(\O)CS | CCC(O)=C=O.CS | 96.0 ± 0.6 | 29.7 ± 0.6
CSN(C)CF | C/N=C\F.CS | 66.5 ± 2.0 | 7.8 ± 0.4
CC(CS)/N=C(/N)[SiH3] | C/C=N/C(N)=[SiH2].CS | 77.2 ± 2.1 | 45.9 ± 0.6
C=CSCCSC | C=CSC=C.CS | 76.1 ± 0.5 | 23.0 ± 0.5